Computed reactions, easiest found (electronic energies, gas phase; reactants and products apart; closed-shell steps only; machine-learned potential, ±3 kJ/mol)

# CS[C@H]1N=C(S)[C@]12CC2=O
- CS/C=N/C(S)=C1/CC1=O: energy change -25 kJ/mol; barrier 99 kJ/mol
- CS[C@H]1NC(=S)[C@]12CC2=O: energy change -53 kJ/mol; barrier 152 kJ/mol
- CSC(N=C=S)C1=C(O)C1: energy change -22 kJ/mol; barrier 160 kJ/mol
- CSC(N=C=S)C(C)=C=O: energy change -185 kJ/mol; barrier 179 kJ/mol
- C=S.O=C1C[C@@]12C=N[C@@H]2S: energy change +139 kJ/mol; barrier 225 kJ/mol
- CS/C=C1/CC1=O.N#CS: energy change +23 kJ/mol; barrier 253 kJ/mol
- CS[C@@H](N=C=S)[C@@H]1CC1=O: energy change -98 kJ/mol; barrier 284 kJ/mol

# CC(S)SC#N.S=C1CCNC1
- CC(S)S/C=N/SC1=CNCC1: energy change -17 kJ/mol; barrier 142 kJ/mol
- CC(S)SC(=N)N1CCC(=S)C1: energy change -74 kJ/mol; barrier 177 kJ/mol

# C1SN=C2SC12.NCC1=CNO1
- NC[C@]1(N2SC[C@H]3S[C@H]32)C=NO1: energy change -244 kJ/mol; barrier 64 kJ/mol

# BNC1=CC=C(CC)C1(C)C
- BN[C@]12C=C[C@H](CC)[C@@]1(C)C2: energy change +52 kJ/mol; barrier 297 kJ/mol